Isomers by computed energy, kJ/mol (electronic energies, gas phase; best shapes found; machine-learned potential, ±3 kJ/mol)

O=CC(=O)C(=O)SCCl < O=C=C(C=O)OSCCl < O=C(SCCl)C1=COO1 < O=CC1=C(SCCl)OO1
0, 132, 323, 349

CC/C(=N/O)C(F)Br < CCC(F)(CBr)N=O < CC[C@]1(F)[C@H](Br)N1O
0, 54, 96

C=N/C=C(\C)Br < CC1(Br)C=NC1 < CC1(CBr)C=N1 < C[C@]12CN1[C@@H]2Br
0, 24, 72, 100

Cc1ncc(O)n1C < CN1[C]N(C)C(=O)C1 < Cn1[c-][n+](C)cc1O < CC#[N+][CH-]/C(O)=N/C < CN1[C][NH+](C)C(=O)[CH-]1 < CN1[C][NH+](C)[C-]=C1O
0, 87, 143, 223, 266, 424

CC1C(=O)CC/C1=C\N=O < C=C1C=NOCC(=O)C1C < C=C1C=NOC=C(O)C1C < C=C1O[C@H](N=O)C(=C)[C@H]1C ≈ C=CC(=C)/C=N\OCC=O < C=C1[C]NOCC(=O)C1C < C=C1C=[NH+]OC=C([O-])C1C
0, 4, 72, 92, 92, 139, 212

COCOC/[NH+]=C(/C)O < COCOC[NH2+]C(C)=O < COC[OH+]CNC(C)=O
0, 65, 125